Isomers, calculated energies in kcal/mol (electronic energies, gas phase; best shapes found; from a machine-learned potential)

| isomer | energy |
|---|---|
| C=NC(N)SCO | 0.0 |
| CN1OCSC1N | 24.4 ± 0.5 |
| CN(C=N)OCS | 32.8 ± 0.5 |

| isomer | energy |
|---|---|
| CC(C)c1nn(N)nc1Cl | 0.0 |
| CC(C)c1c(Cl)nnn1N | 2.4 ± 0.7 |
| CC(C)C1(N)N=NN=C1Cl | 5.9 ± 0.7 |
| CC(C)C1C(Cl)=N[N-][N+]1=N | 31.6 ± 0.7 |
| CC(C)[C-]1C(Cl)=NN[N+]1=N | 32.0 ± 0.7 |
| CC(C)=C1C(Cl)=NNN1N | 33.0 ± 0.7 |

| isomer | energy |
|---|---|
| O=C1NCC[Si@H]2CCCC[C@H]12 | 0.0 |
| NCC[SiH]1CCCCC1=C=O | 25.7 ± 0.8 |
| NCC[Si@H]1CCC[C@H]2C(=O)[C@H]21 | 48.1 ± 0.8 |
| NCC[SiH2]CCCC=C=C=O | 76.3 ± 0.8 |

| isomer | energy |
|---|---|
| C/C=C(\C)F | 0.0 |
| CC(C)=CF | 1.5 ± 0.3 |
| C=C(C)CF | 3.9 ± 0.3 |